Calculated reactions, lowest barriers found (electronic energies, gas phase; reactants and products apart; closed-shell steps only; from a machine-learned potential)

{
  "reactant": "CN(C)OC(=S)C(N)=S",
  "reactions_kcal_mol": [
    {
      "product": "C=NC.NC(=S)C(=O)S",
      "barrier": 29,
      "reaction_energy": -25,
      "error": 1
    },
    {
      "product": "CN(C)SC(=O)C(N)=S",
      "barrier": 37,
      "reaction_energy": -34,
      "error": 2,
      "type": "[1,3] shift of a group"
    },
    {
      "product": "CN(C)OC(=S)C(=N)S",
      "barrier": 40,
      "reaction_energy": 11,
      "error": 1,
      "type": "[1,3] hydrogen shift"
    },
    {
      "product": "CN(C)SC(=[NH2+])C(=O)[S-]",
      "barrier": 41,
      "reaction_energy": -20,
      "error": 2,
      "type": "[1,4] shift of a group"
    }
  ]
}


{
  "reactant": "CC/C=C(OC)\\C(O)=C\\N",
  "reactions_kcal_mol": [
    {
      "product": "C/C=C\\C(OC)=C(\\O)CN",
      "barrier": 42,
      "reaction_energy": 4,
      "error": 1,
      "type": "[1,5] hydrogen shift"
    }
  ]
}


{
  "reactant": "COC1(Cl)BN1",
  "reactions_kcal_mol": [
    {
      "product": "COC1=[NH+][BH-]1Cl",
      "barrier": 15,
      "reaction_energy": -23,
      "error": 1,
      "type": "[1,2] shift of a group"
    },
    {
      "product": "COBC(=N)Cl",
      "barrier": 30,
      "reaction_energy": -39,
      "error": 1
    },
    {
      "product": "CO.ClC1=NB1",
      "barrier": 57,
      "reaction_energy": 19,
      "error": 1,
      "type": "loss of methanol"
    }
  ]
}


{
  "reactant": "CC(O)OC#CS",
  "reactions_kcal_mol": [
    {
      "product": "CC=O.O=C=CS",
      "barrier": 21,
      "reaction_energy": -17,
      "error": 1,
      "type": "loss of acetaldehyde"
    },
    {
      "product": "C=CO.O=C=CS",
      "barrier": 32,
      "reaction_energy": -7,
      "error": 1
    },
    {
      "product": "CC=O.OC#CS",
      "barrier": 41,
      "reaction_energy": 15,
      "error": 1,
      "type": "loss of acetaldehyde"
    },
    {
      "product": "CC(O)[O+]=C=C[S-]",
      "barrier": 43,
      "reaction_energy": 15,
      "error": 1,
      "type": "[1,2] hydrogen shift"
    }
  ]
}


{
  "reactant": "CNC(=O)[C@H](C)C[C@@H](C)OC",
  "reactions_kcal_mol": [
    {
      "product": "C/N=C(/O)[C@H](C)C[C@@H](C)OC",
      "barrier": 52,
      "reaction_energy": 14,
      "error": 1,
      "type": "[1,3] hydrogen shift"
    },
    {
      "product": "CNC(=O)C(C)CCCOC",
      "barrier": 134,
      "reaction_energy": 5,
      "error": 1
    }
  ]
}


{
  "reactant": "CCN1CC1S.C[Si]1(N=O)CC1",
  "reactions_kcal_mol": [
    {
      "product": "CCN1C[C@H]1S[Si@](C)(CC)N=O",
      "barrier": 26,
      "reaction_energy": -58,
      "error": 2
    }
  ]
}


{
  "reactant": "COP(C)(=O)OCO",
  "reactions_kcal_mol": [
    {
      "product": "C=O.COP(C)(=O)O",
      "barrier": 20,
      "reaction_energy": 16,
      "error": 1,
      "type": "loss of formaldehyde"
    },
    {
      "product": "C=P(O)(OC)OCO",
      "barrier": 66,
      "reaction_energy": 45,
      "error": 1,
      "type": "[1,3] hydrogen shift"
    },
    {
      "product": "CP1(O)(OCO)CO1",
      "barrier": 69,
      "reaction_energy": 48,
      "error": 1
    }
  ]
}


{
  "reactant": "C#CCCOP(C)(=O)OC",
  "reactions_kcal_mol": [
    {
      "product": "C#CC=C.COP(C)(=O)O",
      "barrier": 64,
      "reaction_energy": 12,
      "error": 1
    },
    {
      "product": "C#CCCOP(=C)(O)OC",
      "barrier": 65,
      "reaction_energy": 42,
      "error": 1,
      "type": "[1,3] hydrogen shift"
    },
    {
      "product": "COP(C)(=O)OC=C1CC1",
      "barrier": 86,
      "reaction_energy": 4,
      "error": 2
    },
    {
      "product": "CO[PH]1(C)OC=C=CCO1",
      "barrier": 88,
      "reaction_energy": 62,
      "error": 1
    }
  ]
}


{
  "reactant": "CC(F)=C=C=C(C)C=O",
  "reactions_kcal_mol": [
    {
      "product": "CC(F)=C=C1OC=C1C",
      "barrier": 42,
      "reaction_energy": 22,
      "error": 1,
      "type": "ring closure (ring of 4)"
    }
  ]
}


{
  "reactant": "C=NNCCF.ClC1=C=NCN1",
  "reactions_kcal_mol": [
    {
      "product": "FCC/N=N/CN1C=C(Cl)NC1",
      "barrier": 5,
      "reaction_energy": -60,
      "error": 1,
      "type": "addition"
    },
    {
      "product": "C=NN[C@H](CF)[C@@]1(Cl)C=NCN1",
      "barrier": 20,
      "reaction_energy": -81,
      "error": 2,
      "type": "addition"
    }
  ]
}


{
  "reactant": "C=CCCB(C)C",
  "reactions_kcal_mol": [
    {
      "product": "CB(C)CC1CC1",
      "barrier": 28,
      "reaction_energy": 6,
      "error": 1
    },
    {
      "product": "C.CB1C=CCC1",
      "barrier": 41,
      "reaction_energy": -2,
      "error": 1,
      "type": "loss of methane"
    },
    {
      "product": "CB1CCC(C)C1",
      "barrier": 42,
      "reaction_energy": -17,
      "error": 1
    },
    {
      "product": "CC/C=C\\B(C)C",
      "barrier": 50,
      "reaction_energy": -3,
      "error": 1
    },
    {
      "product": "C=C(C)CCBC",
      "barrier": 84,
      "reaction_energy": 8,
      "error": 1
    }
  ]
}


{
  "reactant": "N#C[C@H](N)C[C@H]1CN1",
  "reactions_kcal_mol": [
    {
      "product": "[CH2-]/[NH+]=C\\CC(N)C#N",
      "barrier": 53,
      "reaction_energy": 22,
      "error": 1,
      "type": "ring opening"
    },
    {
      "product": "C/N=C/CC(N)C#N",
      "barrier": 69,
      "reaction_energy": -11,
      "error": 1
    },
    {
      "product": "CC1CN1.N#CC=N",
      "barrier": 111,
      "reaction_energy": 25,
      "error": 1
    }
  ]
}